Computed reactions and their energies (gas phase, no zero-point energy; machine-learned potential, ±4 kJ/mol)

product, reaction energy (kJ/mol)

# C=CC1([N+](=O)[O-])C=CC(=[NH2+])C=C1
C=CC1=C[C@H]2O[N+](=O)[C@@H]1C=C2N	108
C#CC(=[NH2+])/C=C\C(=C/C)[N+](=O)[O-]	160